Calculated reactions, lowest barriers found (electronic energies, gas phase; products apart; closed-shell steps only)

Start: CC(=S)C1=CC1

| product | barrier (eV) | reaction energy (eV) |
|---|---|---|
| C=CC1=C(C)S1 | 1.23 ± 0.02 | -0.30 ± 0.02 |
| CC1=C2CC2S1 | 2.00 ± 0.02 | +0.93 ± 0.02 |
| CC(S)=C1C=C1 | 2.20 ± 0.02 | +0.42 ± 0.02 |
| CC1=[S+][C-]2CC12 | 2.29 ± 0.09 | +0.94 ± 0.02 |
| C=C(S)C1=CC1 | 2.60 ± 0.02 | +0.15 ± 0.02 |

* * *

Start: C/C(COCN)=C(\N)C(=O)S

| product | barrier (eV) | reaction energy (eV) |
|---|---|---|
| CC(COCN)C(=[NH2+])C(=O)[S-] | 1.29 ± 0.03 | +0.02 ± 0.03 |
| C/C(COCN)=C(\N)C(O)=S | 1.29 ± 0.03 | +0.05 ± 0.03 |
| CC(=C\OCN)/C(N)=C(\O)S | 1.61 ± 0.03 | +0.54 ± 0.03 |
| C=C(C)C(N)C(=O)S.NC=O | 2.16 ± 0.03 | -0.33 ± 0.03 |
| C[C@@H]1COCN[C@]2(S)O[C@]12N | 2.35 ± 0.04 | +0.43 ± 0.03 |
| C/C(CO)=C(\N)C(=O)S.C=N | 2.58 ± 0.03 | +0.76 ± 0.03 |

* * *

Start: C1CC2CN2CS1

| product | barrier (eV) | reaction energy (eV) |
|---|---|---|
| C=NC1CCSC1 | 2.36 ± 0.09 | -0.70 ± 0.02 |
| C1=NCCCCS1 | 2.70 ± 0.09 | -0.76 ± 0.02 |
| CC1CCSC=N1 | 2.78 ± 0.09 | -1.10 ± 0.02 |
| C1=NCSCCC1 | 3.30 ± 0.02 | -0.66 ± 0.02 |

* * *

Start: COCOC(CNO)C(C)=O

| product | barrier (eV) | reaction energy (eV) |
|---|---|---|
| COCOC(C=N)C(C)=O.O | 2.73 ± 0.03 | -0.92 ± 0.03 |
| C=C(O)C(CNO)OCOC | 3.28 ± 0.03 | +0.68 ± 0.03 |
| COCO/C(CNO)=C(\C)O | 3.39 ± 0.03 | +0.48 ± 0.03 |
| COCOCCNOC(C)=O | 3.61 ± 0.03 | -0.41 ± 0.03 |
| C.CC(=O)C(CNO)OC=O | 4.01 ± 0.09 | -0.58 ± 0.03 |